Computed reactions, easiest found (gas phase, electronic energies; closed-shell steps only; ±0.7 kcal/mol)

reactant: C[C@H]1CC(C)(C)[C@@H](S)CO1
product: C=CCC(C)(C)C(S)CO
barrier: 70.4 kcal/mol
reaction energy: +18.5 kcal/mol

reactant: C[C@H]1CC(C)(C)[C@@H](S)CO1
product: C/C=C/C(C)(C)C(S)CO
barrier: 82.2 kcal/mol
reaction energy: +14.9 kcal/mol

reactant: C[C@H]1CC(C)(C)[C@@H](S)CO1
product: C=C(C)CC(C)OCCS
barrier: 110.0 kcal/mol
reaction energy: +23.1 kcal/mol

reactant: C[C@H]1CC(C)(C)[C@@H](S)CO1
product: C=COCC(S)C(C)(C)C
barrier: 115.3 kcal/mol
reaction energy: +23.0 kcal/mol